Calculated reactions, lowest barriers found (gas phase, no zero-point energy; products apart; closed-shell steps only; from a machine-learned potential, ±0.7 kcal/mol)

reaction, barrier, reaction energy (kcal/mol)
COC(O)(CCF)SC>>COC(=O)CCF.CS,37,-4
COC(O)(CCF)SC>>CO.CSC(=O)CCF,43,+2
COC(O)(CCF)SC>>CO/C(O)=C\CF.CS,50,+23
COC(O)(CCF)SC>>C=CC(O)(OC)SC.F,64,+14
COC(O)(CCF)SC>>CO/C(=C\CF)SC.O,68,+19
COC(O)(CCF)SC>>CCF.COC(=O)SC,77,-7
COC(O)(CN)C[N+](=O)[O-]>>COC(O)(CN)CON=O,67,+4
COC(O)(CN)C[N+](=O)[O-]>>C=[N+]([O-])OCC(=O)OC.N,68,+20
COC(O)(CN)C[N+](=O)[O-]>>COC(O)(/C=[N+](\[O-])O)CN,69,+14
COC(O)(CN)C[N+](=O)[O-]>>COC(O)(/C=[N+](/[O-])O)CN,71,+20
COc1ccc(C(O)(CCF)OC)cc1>>CO.COc1ccc(C(=O)CCF)cc1,46,+10
COC(C)(O)Cc1ccncc1>>CC(=O)Cc1ccncc1.CO,44,+13
COC(C)(O)Cc1ccncc1>>C=C1C=CN=CC1.COC(C)=O,56,+30
COC(C)(O)Cc1ccncc1>>C.COC(=O)Cc1ccncc1,81,-2